Calculated barriers (electronic energies, gas phase; relative to separate molecules; from a machine-learned potential)

Reactions of C=CC(=O)OC.P
- COC(=O)CCP: barrier 41.0 ± 0.5 kcal/mol
- CO/C(O)=C/CP: barrier 44.3 ± 0.5 kcal/mol
- C=CC(O)(P)OC: barrier 51.8 ± 0.5 kcal/mol
- C=CC(=O)P.CO: barrier 64.3 ± 0.5 kcal/mol
- C=CC(OC)OP: barrier 72.8 ± 0.5 kcal/mol

Reactions of COC(=O)/C=C/c1ccncc1.P
- COC(=O)C(P)Cc1ccncc1: barrier 47.4 ± 0.9 kcal/mol
- COC(O)(P)/C=C/c1ccncc1: barrier 54.9 ± 2.2 kcal/mol
- COC(/C=C/c1ccncc1)OP: barrier 72.7 ± 0.9 kcal/mol
- COP.O=C/C=C/c1ccncc1: barrier 74.8 ± 0.9 kcal/mol

Reactions of COC(=O)/C=C/CO.P
- COC(=O)CC(P)CO: barrier 41.7 ± 0.6 kcal/mol
- COC(=O)C(P)CCO: barrier 45.1 ± 2.1 kcal/mol

Reactions of COC(=O)/C=C/c1ccc(Cl)cc1.P
- COC(=O)C(P)Cc1ccc(Cl)cc1: barrier 46.7 ± 1.0 kcal/mol
- COC(O)(P)/C=C/c1ccc(Cl)cc1: barrier 52.4 ± 1.0 kcal/mol
- CO.O=C(P)/C=C/c1ccc(Cl)cc1: barrier 64.7 ± 1.0 kcal/mol